Computed reactant, transition state and product (gas phase, electronic energies; ±3 kJ/mol)

CCOC(C#CN)CC → CC=O.CCC=C=CN (loss of acetaldehyde)

Reactant (Å):
C -1.412 2.552 -1.192
C -1.028 1.688 -0.017
O -0.923 0.352 -0.467
C -0.566 -0.552 0.566
C 0.790 -0.317 1.079
C 1.909 -0.132 1.494
N 3.165 0.007 1.991
C -0.731 -1.961 0.008
C 0.208 -2.262 -1.148
H -1.521 3.589 -0.878
H -2.356 2.218 -1.619
H -0.649 2.501 -1.965
H -1.784 1.747 0.775
H -0.073 2.012 0.409
H -1.267 -0.421 1.402
H 3.885 -0.056 1.289
H 3.287 0.827 2.564
H -0.565 -2.665 0.825
H -1.769 -2.062 -0.311
H 0.029 -3.264 -1.536
H 1.248 -2.205 -0.825
H 0.064 -1.548 -1.956

Transition state (Å), 196 kJ/mol above it:
C -0.564 1.905 -1.281
C -0.976 1.431 0.098
O -1.559 0.282 0.200
C -0.599 -1.143 1.070
C 0.610 -0.575 1.373
C 1.168 0.563 1.269
N 2.311 1.283 1.564
C -0.745 -2.208 0.020
C 0.224 -2.069 -1.141
H 0.030 2.817 -1.220
H -1.452 2.112 -1.878
H 0.016 1.136 -1.788
H -1.349 2.221 0.765
H 0.210 1.268 0.671
H -1.303 -1.215 1.889
H 2.741 1.689 0.746
H 2.158 1.997 2.260
H -0.606 -3.175 0.511
H -1.775 -2.176 -0.331
H 0.079 -2.873 -1.859
H 1.256 -2.101 -0.794
H 0.066 -1.121 -1.654

Product (Å), at -3 kJ/mol:
C -1.354 1.323 -1.832
C -2.258 0.833 -0.745
O -2.891 -0.195 -0.800
C -0.246 -0.636 1.424
C 0.602 0.338 1.200
C 1.487 1.273 0.942
N 2.836 1.261 1.355
C -0.379 -1.880 0.584
C 0.568 -1.928 -0.602
H -0.342 1.422 -1.436
H -1.678 2.313 -2.155
H -1.359 0.634 -2.672
H -2.327 1.479 0.148
H 1.223 2.114 0.313
H -0.916 -0.562 2.277
H 3.161 2.174 1.634
H 3.007 0.594 2.093
H -0.212 -2.744 1.234
H -1.413 -1.950 0.244
H 0.427 -2.847 -1.168
H 1.607 -1.879 -0.278
H 0.394 -1.088 -1.272

Changing bonds at start, saddle and product (Å; atoms numbered as listed): C2–H14 1.09, 1.33, 3.86; O3–C4 1.42, 1.93, 3.48; C6–H14 3.11, 1.33, 1.08